NCCC(=O)F with 14 partners: lowest computed barriers found (gas phase, electronic energies; relative to separate molecules; products apart, ions in contact)

barrier and reaction energy in eV
isoprene → C=CC(=C)CC(O)(F)CCN   1.65 ± 0.03   -0.19 ± 0.03
hydrogen chloride → F.NCCC(=O)Cl   1.21 ± 0.02   0.14 ± 0.02
methylborane → CBF.NCCC=O   0.55 ± 0.02   -1.54 ± 0.02
ethanol → CCOC(O)(F)CCN   1.59 ± 0.03   -0.40 ± 0.03
boron trifluoride → F[B-](F)(F)OC1(F)CC[NH2+]1   0.30 ± 0.03   0.00 ± 0.03
acetic acid → CC(=O)OC(O)(F)CCN   0.73 ± 0.03   -0.12 ± 0.03
dimethylamine → CN(C)C(=O)CCN.F   0.69 ± 0.03   -0.44 ± 0.03
dimethylborane → CB(C)OC(F)CCN   0.42 ± 0.03   -1.82 ± 0.03
water → F.NCCC(=O)O   1.44 ± 0.02   -0.25 ± 0.02
hydrazine → F.NCCC(=O)NN   1.13 ± 0.02   -0.56 ± 0.02
ozone → [NH2+]=CCC(=O)F.[O-]OO   0.85 ± 0.09   0.44 ± 0.09
1,3-butadiene → C=CC(F)CC(=O)CCN   2.27 ± 0.03   -0.24 ± 0.03
2-methoxybutadiene → C=C(CCO/C(F)=C\CN)OC   2.16 ± 0.04   0.57 ± 0.04
cyclopentadiene → NCCC(O)(F)C1C=CC=C1   1.72 ± 0.03   -0.20 ± 0.03